Calculated reaction path (electronic energies, gas phase; ±0.03 eV)

C=C[O-].O=CCO[N+](=O)[O-] → C=CO.O=[N+]([O-])O/C=C/[O-] (hydrogen transfer between molecules)

Start (Å)
C 0.435 -1.117 0.375
O -0.981 -1.375 0.198
N -1.696 -1.320 1.375
O -2.891 -1.378 1.208
O -1.085 -1.260 2.413
C 1.005 -1.100 -1.011
O 2.176 -1.340 -1.220
H 0.889 -1.914 0.961
H 0.569 -0.120 0.857
H 0.302 -0.866 -1.821
C -0.122 1.769 -1.096
C 0.714 2.029 -0.038
O 0.597 1.637 1.173
H -1.061 1.245 -0.954
H 0.107 2.176 -2.071
H 1.618 2.616 -0.295

Saddle point (Å), 0.24 eV above the start
C 0.516 -1.269 0.342
O -0.908 -1.450 0.102
N -1.708 -1.033 1.139
O -2.888 -1.005 0.856
O -1.193 -0.799 2.204
C 1.175 -1.424 -0.940
O 2.342 -1.761 -1.087
H 0.867 -1.949 1.113
H 0.740 0.031 0.714
H 0.566 -1.126 -1.814
C -0.333 1.820 -0.915
C 0.642 2.001 0.006
O 0.966 1.215 1.006
H -0.997 0.967 -0.896
H -0.463 2.557 -1.695
H 1.253 2.906 -0.082

Product (Å), -0.05 eV from the start
C 0.272 -1.731 0.258
O -1.121 -1.740 0.045
N -1.850 -0.793 0.832
O -3.032 -0.775 0.570
O -1.263 -0.181 1.684
C 1.037 -1.640 -0.903
O 2.254 -1.883 -1.033
H 0.601 -2.230 1.158
H 1.027 0.192 0.676
H 0.455 -1.273 -1.776
C -0.140 1.899 -0.745
C 0.804 2.036 0.192
O 1.406 1.072 0.903
H -0.519 0.932 -1.041
H -0.531 2.782 -1.226
H 1.178 3.017 0.459

Bond lengths, start to saddle to product (Å; atoms in order): C1–H9 1.11, 1.37, 2.11; H9–O13 1.79, 1.24, 0.98


C#CC(C)(O)SC(=C)C → CC(=S)CC=C=C(C)O ([3,3] sigmatropic shift)

Start (Å)
C 2.382 0.453 -0.515
C 1.214 0.704 -0.671
C -0.211 0.986 -0.863
C -0.454 2.457 -1.167
O -0.732 0.275 -1.965
S -1.117 0.655 0.707
C -0.484 -0.900 1.255
C -0.177 -1.024 2.550
C -0.432 -2.049 0.293
H 3.414 0.238 -0.379
H -0.037 3.083 -0.384
H -1.526 2.628 -1.247
H 0.016 2.695 -2.118
H -0.596 -0.664 -1.816
H 0.082 -1.991 2.960
H -0.200 -0.174 3.217
H -1.384 -2.165 -0.226
H 0.357 -1.897 -0.447
H -0.205 -2.973 0.821

Saddle point (Å), 0.96 eV above the start
C 1.793 0.011 0.406
C 1.218 0.704 -0.464
C 0.013 1.124 -1.041
C -0.334 2.586 -1.070
O -0.357 0.537 -2.231
S -1.426 0.453 0.496
C -0.633 -0.934 1.048
C 0.509 -0.742 1.805
C -0.938 -2.273 0.437
H 2.752 -0.299 0.764
H -0.075 3.054 -0.125
H -1.398 2.704 -1.257
H 0.217 3.062 -1.880
H -0.031 -0.367 -2.240
H 1.071 -1.604 2.151
H 0.594 0.158 2.397
H -2.003 -2.485 0.494
H -0.667 -2.281 -0.622
H -0.392 -3.071 0.938

Product (Å), -0.43 eV from the start
C 1.419 0.006 0.801
C 0.973 0.501 -0.327
C 0.449 0.989 -1.427
C -0.089 2.371 -1.573
O 0.335 0.271 -2.596
S -2.017 0.299 1.870
C -0.884 -0.766 1.413
C 0.547 -0.642 1.858
C -1.176 -1.927 0.511
H 2.475 0.070 1.045
H 0.028 2.925 -0.647
H -1.146 2.326 -1.833
H 0.434 2.890 -2.375
H 0.715 -0.601 -2.456
H 0.951 -1.635 2.081
H 0.599 -0.045 2.768
H -2.154 -1.836 0.051
H -0.406 -2.008 -0.258
H -1.141 -2.848 1.098

Changing bonds at start, saddle and product (Å; atoms numbered as listed): C3–S6 1.84, 2.21, 4.17; C1–C8 4.26, 2.04, 1.52